Addition, calculated barrier and reaction energy (electronic energies, gas phase; relative to the pair in contact; from a machine-learned potential)

barrier, reaction energy in kcal/mol
- C=C=CP(C)C.[Cl-] → [CH2-]/C(Cl)=C\P(C)C: 22.4 ± 0.5, +19.0 ± 0.5
- C=C=CSC.[Cl-] → [CH2-]/C(Cl)=C/SC: 24.7 ± 0.4, +20.8 ± 0.4
- C=C=CC=C.C[S-] → C=C[CH-]C(=C)SC: 11.0 ± 0.5, -11.7 ± 0.5
- C=C=CC.C[S-] → [CH2-]/C(=C\C)SC: 12.4 ± 0.5, -1.6 ± 0.4
- C=C=CC(=O)OC.O=P([O-])(O)O → C=C(/C=C(\[O-])OC)OP(=O)(O)O: 15.8 ± 0.8, -13.1 ± 0.8
- C=C=C[SiH3].[C-]#N → [CH2-]/C(C#N)=C\[SiH3]: 14.0 ± 0.5, -24.1 ± 0.4